Loss of carbon dioxide, calculated reaction energy (gas phase, electronic energies; reactants and products apart; closed-shell steps only; from a machine-learned potential, ±0.7 kcal/mol)

reaction energy in kcal/mol
- CN.O=C(O)CC1CCC1 → CC1CCC1.CN.O=C=O: -4
- Nc1ccc(CC(=O)O)cc1 → C=C1C=CC(N)=CC1.O=C=O: 26
- O=C(O)Cc1ccccc1 → C=C1C=CC=CC1.O=C=O: 26
- O=C(O)Cc1ccncc1 → C=C1C=CN=CC1.O=C=O: 25
- O=C(O)Cc1ccc(F)cc1 → C=C1C=CC(F)=CC1.O=C=O: 25
- CSCC(=O)O → CSC.O=C=O: -6
- Nc1ccc(CC(=O)O)cc1 → Cc1ccc(N)cc1.O=C=O: -6
- O=C(O)Cc1ccncc1 → Cc1ccncc1.O=C=O: -7
- O=C(O)Cc1ccc(F)cc1 → Cc1ccc(F)cc1.O=C=O: -6
- Cc1ccc(CC(=O)O)cc1 → Cc1ccc(C)cc1.O=C=O: -6
- O=C(O)CCc1ccccc1 → CCc1ccccc1.O=C=O: -4
- O=C(O)COc1ccccc1 → COc1ccccc1.O=C=O: -7